Calculated relative energies of isomers, kcal/mol (electronic energies, gas phase; best shapes found; from a machine-learned potential, ±0.5 kcal/mol)

C=C1CC(N)=C1C  0.0
C=C=C(C)/C=C\N  8.0
C#C[C@@H]1[C@@H](C)[C@H]1N  23.0
C=C1[C@H]2[C@H](N)[C@@]12C  32.2

---

C=C1SCCN1C  0.0
C=CN(C)C(C)=S  0.6
C=CN(C)CC=S  21.9
[CH2-][N+]1=C(C)SCC1  28.5
CN1[C]CSCC1  32.9
C=C1S[CH-]C[NH+]1C  71.2